Isomers, calculated energies in kcal/mol (electronic energies, gas phase; best shapes found; ±0.7 kcal/mol)

| isomer | energy |
|---|---|
| CCC1(CS)C(=O)OPN1C | 0.0 |
| CCC1(C(=O)OP)CSCN1 | 5.1 |
| CCC1(CS)NCPOC1=O | 10.2 |
| CC/C(=N/CSC)C(=O)OP | 21.6 |
| C=NC(CC)(CS)C(=O)OP | 22.9 |

| isomer | energy |
|---|---|
| OB(O)c1ccncn1 | 0.0 |
| [C-]#[N+]/C=C\C(=N)B(O)O | 49.5 |
| O[B-](O)=C1C=CN=C=[NH+]1 | 51.2 |

| isomer | energy |
|---|---|
| CCC(CN)NCF | 0.0 |
| CC[C-](CN)[NH2+]CF | 60.0 |
| CC[C-](C[NH3+])NCF | 61.8 |

| isomer | energy |
|---|---|
| C#Cc1ncccn1 | 0.0 |
| C#CN1C#[N+][CH-]C=C1 | 65.0 |
| C1=CC2C=NC=1N=C2 | 72.0 |

| isomer | energy |
|---|---|
| CS(=O)c1ccnc([SiH3])n1 | 0.0 |
| [CH2-][S+](O)c1ccnc([SiH3])n1 | 29.7 |
| CS(=O)C1=CC=NC(=[SiH2])N1 | 37.8 |
| [CH2-][S+]1OC2CN=C([SiH3])N=C21 | 58.2 |

| isomer | energy |
|---|---|
| CN(C)c1ccncn1 | 0.0 |
| C/N=c1\ccncn1C | 9.6 |
| CN(C)C1=C=CNC=N1 | 48.4 |